Calculated reaction path (electronic energies, gas phase; ±1.3 kcal/mol)

C[C@H](Cl)[C@H]1C[C@]1(C)Br → C=C(C)[C@@H](Br)[C@H](C)Cl

Reactant (Å):
C 1.181 0.401 -1.822
C -0.197 0.062 -1.297
Cl -1.433 0.495 -2.537
C -0.523 0.784 -0.025
C -1.605 0.290 0.899
C -0.170 0.185 1.308
C 0.502 -1.151 1.462
Br 0.441 1.442 2.635
H 1.930 0.124 -1.080
H 1.258 1.470 -2.010
H 1.386 -0.131 -2.748
H -0.308 -1.012 -1.171
H -0.421 1.859 -0.095
H -2.095 -0.640 0.637
H -2.232 1.023 1.381
H 1.579 -1.065 1.330
H 0.310 -1.552 2.455
H 0.114 -1.859 0.732

Transition state (Å), 49.2 kcal/mol above it:
C 1.564 1.027 -1.468
C 0.274 0.214 -1.427
Cl -0.723 0.563 -2.877
C -0.514 0.561 -0.220
C -1.927 -0.134 1.348
C -0.587 -0.231 0.933
C 0.130 -1.546 1.040
Br 0.875 1.148 2.303
H 2.164 0.794 -0.591
H 1.339 2.092 -1.458
H 2.111 0.784 -2.376
H 0.490 -0.849 -1.462
H -1.043 1.504 -0.228
H -2.445 -1.001 1.734
H -2.452 0.807 1.294
H 1.175 -1.444 0.764
H 0.087 -1.899 2.066
H -0.350 -2.284 0.392

Product (Å), at -8.3 kcal/mol:
C 1.583 1.427 -1.550
C 0.725 0.303 -1.011
Cl -0.579 -0.040 -2.205
C 0.044 0.606 0.317
C -2.091 -0.121 1.260
C -0.875 -0.459 0.827
C -0.376 -1.872 0.828
Br 1.471 0.870 1.662
H 2.410 1.625 -0.872
H 0.990 2.334 -1.661
H 1.981 1.153 -2.523
H 1.294 -0.620 -0.928
H -0.464 1.567 0.269
H -2.775 -0.867 1.641
H -2.429 0.906 1.243
H 0.590 -1.943 1.328
H -1.079 -2.524 1.338
H -0.253 -2.238 -0.193

Changing bonds at start, saddle and product (Å; atoms numbered as listed): C4–C5 1.51, 2.22, 2.44; C6–Br8 1.93, 2.43, 2.82; C4–Br8 2.90, 2.94, 1.98